Computed reactions and their energies (electronic energies, gas phase; reactants and products apart; ±0.03 eV)

**CCC(C)OS(C)(=O)=O.CS**
→ CCC(C)OS(C)(=O)(O)SC: ΔE = +1.86 eV  (addition)

---

**CC(CCl)OS(C)(=O)=O**
→ C/C=C/Cl.CS(=O)(=O)O: ΔE = +0.79 eV
→ C=CCCl.CS(=O)(=O)O: ΔE = +0.87 eV
→ C=C(C)OS(C)(=O)=O.Cl: ΔE = +0.83 eV  (loss of hydrogen chloride)
→ C=S(=O)(O)OC(C)CCl: ΔE = +2.13 eV  ([1,3] hydrogen shift)
→ CCC(Cl)OS(C)(=O)=O: ΔE = -0.01 eV
→ CC(=O)CCl.C[SH](=O)=O: ΔE = +1.14 eV